Calculated reactions, lowest barriers found (electronic energies, gas phase; relative to the pair in contact; products in contact; ±0.6 kcal/mol)

**C#CS(C)(=O)=O.[Br-]**
- CS(=O)([O-])=C=CBr: energy change +16 kcal/mol, Ea = 19 kcal/mol
- C#CS(=O)[O-].CBr: energy change +24 kcal/mol, Ea = 36 kcal/mol
- CS(=O)(=O)Br.[C-]#C: energy change +70 kcal/mol, Ea = 72 kcal/mol